Computed barriers and reaction energies (gas phase, electronic energies; reactants and products apart; closed-shell steps only)

C(=C=[S:1])=NC1=[CH:2]CC1 → C1#C[S:1][CH:2]2CCC2=N1 (ring closure (ring of 6)): formed S1–C2; activation energy 36.5 ± 2.1 kcal/mol, energy change 17.4 ± 2.1 kcal/mol

S=C=C=NC1=C[CH2:1][CH2:2]1 → S=C=C=NC(C=[CH2:1])=[CH2:2] (ring opening): broken C1–C2; activation energy 36.6 ± 2.1 kcal/mol, energy change -5.8 ± 2.1 kcal/mol

---

CC/[CH:1]=[C:2](\CC)C(C)[OH:3] → CC[CH2:1][C@@:2]1(CC)[C@@H](C)[O:3]1 (rearrangement): broken O3–H4; formed C1–H4, C2–O3; activation energy 67.5 ± 0.4 kcal/mol, energy change 7.4 ± 0.4 kcal/mol

CC/C=C(\CC)[CH:1]([CH3:2])[OH:3] → CC/C=C(\CC)[CH:1]=[CH2:2].[OH2:3] (loss of water): broken C1–O3, C2–H4; formed O3–H4; activation energy 67.9 ± 0.4 kcal/mol, energy change 10.6 ± 0.4 kcal/mol

---

C=NC1=C(C)[CH2:1][CH2:2][O:3][O:4]1 → C=NC(C(C)=[CH2:1])=[O:4].[CH2:2]=[O:3] (retro-[4+2] cycloaddition): broken C1–C2, O3–O4; activation energy 7.5 ± 0.6 kcal/mol, energy change -39.5 ± 0.6 kcal/mol

---

C1N[C:3]2=[C:4]1CN2.C=C(O)/[CH:1]=C/[OH:2] → C=C(O)[C@H:1](C=[O:2])[C@@:3]12NC[C@@H:4]1CN2 (addition): broken O2–H5; formed C1–C3, H5–C4; activation energy 1.2 ± 0.9 kcal/mol, energy change -76.8 ± 0.8 kcal/mol